Loss of formic acid, calculated barrier (electronic energies, gas phase; closed-shell steps only)

(barrier; kJ/mol)
O=[N+]([O-])/C=C\C(O)O → C=C[N+](=O)[O-].O=CO: 243 ± 2
O=C(O)C/C=C\C(O)C(F)F → C=C/C=C(/O)C(F)F.O=CO: 301 ± 3
CCN1CCOC(O)O1 → CCNC1CO1.O=CO: 312 ± 3
CC(=O)C/C=C/C(O)O → C=CCC(C)=O.O=CO: 326 ± 2
OC(O)/C=C/c1ccncc1 → C=Cc1ccncc1.O=CO: 327 ± 3
C=C(C)/C=C/C(O)O → C=CC(=C)C.O=CO: 338 ± 2